Substituent effects on [R]C=C with ammonia (addition), calculated (gas phase, no zero-point energy; relative to separate molecules; closed-shell steps only; lowest routes found)

R = 4-chlorophenyl: C=Cc1ccc(Cl)cc1.N → CC(N)c1ccc(Cl)cc1

R,barrier / kcal/mol,reaction energy / kcal/mol
trifluoromethyl,54.9 ± 0.5,-21.1 ± 0.5
H,55.6 ± 0.2,-16.6 ± 0.2
4-pyridyl,57.9 ± 0.6,-15.2 ± 0.6
phenoxy,58.6 ± 0.7,-22.7 ± 0.7
dihydroxyboryl,58.7 ± 0.4,-15.8 ± 0.4
ethynyl,58.7 ± 0.3,-14.7 ± 0.3
2-thienyl,59.0 ± 0.6,-14.1 ± 0.6
4-chlorophenyl,59.5 ± 0.7,-15.0 ± 0.7